Calculated barriers (gas phase, no zero-point energy; relative to separate molecules; from a machine-learned potential, ±3 kJ/mol)

C/[N:1]=N/CCN.C[C:2]1=C(BS)C1 → C/[N+:1](=N/CCN)[C:2]1(C)C/C1=[BH-]/S (addition): formed N1-C2; barrier 75 kJ/mol

O=C(Br)/[N:4]=C1/[CH:2](S[NH2:1])[CH2:3]1 → O=C(Br)[NH:4]C([CH-:2][S+]=[NH:1])=[CH2:3] (rearrangement): broken N1-H5, C2-C3; formed N4-H5; barrier 70 kJ/mol

O=C(Br)/N=[C:3]1\C[CH:2]1S[NH2:1] → O=C(Br)/N=[CH:3]\C[CH-:2][S+]=[NH:1] (rearrangement): broken N1-H4, C2-C3; formed C3-H4; barrier 214 kJ/mol

O[C@:1]12[C@H](F)[C@:3]1(F)[CH2:2]2 → O[C:1]C(F)[C:3](F)=[CH2:2] (rearrangement): broken C1-C2, C1-C3; barrier 99 kJ/mol

O[C@@:1]12[CH2:2][C@@:3]1(F)[C@H:4]2F → O/[C:1]([C:3](F)=[CH2:2])=[CH:4]\F (rearrangement): broken C1-C2, C3-C4; barrier 149 kJ/mol

S1SC1[SiH2:2][CH3:1].SCCCC[NH2:3] → SCCCC[NH:3][SiH2:2]C1SS1.[CH4:1] (exchange): broken C1-Si2, N3-H4; formed C1-H4, Si2-N3; barrier 186 kJ/mol